Computed barriers and reaction energies (gas phase, no zero-point energy; reactants and products apart; ±3 kJ/mol)

C(=[O:2])[O:3][OH:4].CC(=O)[S:1]C>>C([OH:2])=[O:3].CC(=O)[S:1](C)=[O:4]
broken O3–O4, O4–H5; formed S1–O4, O2–H5
barrier 55 kJ/mol   energy change -155 kJ/mol

CS[C:2](=O)[CH3:1].O=CO[OH:3]>>CS[C:2](=O)[O:3]OC=O.[CH4:1]
broken C1–C2, O3–H4; formed C1–H4, C2–O3
barrier 323 kJ/mol   energy change -6 kJ/mol